Retro-[4+2] cycloaddition: 6 computed examples (gas phase, electronic energies; products apart; closed-shell steps only)

reaction energy, barrier in kcal/mol
S=C1CN2C=C(O1)O2 | C=C=S.O=C1C=NO1 | -54 ± 1 | 18 ± 1
C1=NCNON1 | C=NC=N.N=O | 10 ± 2 | 24 ± 1
CNC1=CCSC(CCl)N1 | C=CC(=N)NC.S=CCCl | 30 ± 1 | 37 ± 1
CC1=C=NC(F)CO1 | C=O.CC#C/N=C/F | 6 ± 1 | 38 ± 1
CC1(N)N=CCOC1=O | C=C/N=C(\C)N.O=C=O | -14 ± 1 | 50 ± 1
C[C@@H]1[C@H]2CN=C=C[C@@]12C | C#CN=C.CC1=CC1C | 53 ± 1 | 68 ± 1